Loss of isocyanic acid, calculated (electronic energies, gas phase; products apart; closed-shell steps only; ±0.6 kcal/mol)

(reaction energy, barrier; kcal/mol)
- CC(N=O)OC#N → C=CN=O.N=C=O: -9, 37
- CCC(N=C=O)OC(C)C → C/C=C/OC(C)C.N=C=O: 20, 52
- NC(=O)N1CCC=C1F → FC1=NCCC1.N=C=O: 9, 57
- C=COC(C=C)C(N)=O → C=CO/C=C/C.N=C=O: 14, 60
- CCC(C)(C=O)N=C=O → C/C=C(/C)C=O.N=C=O: 15, 69
- CC(OCCN)C(N)=O → CCOCCN.N=C=O: 20, 93